Isomers, calculated energies in kcal/mol (gas phase, electronic energies; best shapes found; from a machine-learned potential, ±0.6 kcal/mol)

| isomer | energy |
|---|---|
| C=CCOC[C@@H]1C[Si@@H]1F | 0.0 |
| F[C@H]1COC[C@@H]2C[Si@@H]2C1 | 18.3 |
| FC[C@H]1COC[C@@H]2C[Si@H]12 | 23.0 |
| FCC1C[O+]2CCC[Si-]12 | 29.8 |
| CC1COCC(CF)=[SiH]1 | 32.8 |
| FCC1COCCC=[SiH]1 | 34.0 |

---

| isomer | energy |
|---|---|
| CC(S)(ON)N(S)C(=N)C=S | 0.0 |
| CC1(ON)SC([S-])=C(N)[NH+]1S | 8.8 |
| CC(S)(ON)N(S)C(N)=C=S | 14.7 |